Calculated barriers for different R in [R]C(=O)C=CC(O)CO (gas phase, no zero-point energy; closed-shell steps only; lowest routes found; machine-learned potential)

R = amino: NC(=O)/C=C/C(O)CO → C=CC(N)=O.O=CCO

barrier, kJ/mol
NC(=O)/C=C/C(O)CO → C=CC(N)=O.O=CCO: 370 ± 3
O=C/C=C/C(O)CO → C=CC=O.O=CCO: 379 ± 1
O=C(/C=C/C(O)CO)c1ccccc1 → C=CC(=O)c1ccccc1.O=CCO: 387 ± 2
C#CC(=O)/C=C/C(O)CO → C#CC(=O)C=C.O=CCO: 399 ± 2
N#CC(=O)/C=C/C(O)CO → C=CC(=O)C#N.O=CCO: 409 ± 3